Calculated barriers (electronic energies, gas phase; relative to separate molecules; closed-shell steps only; ±0.7 kcal/mol)

CC(/N=C/C=N\C=O)OO

| product | barrier (kcal/mol) |
|---|---|
| CC(OO)n1cc[nH]c1=O | 32 |
| C[C@H](OO)N1[C@H]2OC=N[C@H]21 | 41 |
| CC(N=C=C/N=C\O)OO | 45 |
| C[C@H]1N[C@H](/C=N\C=O)OO1 | 62 |

---

C/C=C/CC(NC)SC

| product | barrier (kcal/mol) |
|---|---|
| CC[C@H]1CS[C@H](NC)C1 | 93 |
| CS[C@H]1CC[C@H](C)N1C | 95 |
| CC[C@H]1CN[C@@H](SC)C1 | 97 |
| C/C=C/C.C/N=C/SC | 101 |
| C/C=C/C.C/N=C\SC | 102 |

---

CB1CC=CC1.CCOPNC

| product | barrier (kcal/mol) |
|---|---|
| CC[OH+][B-]1(C)CC=CC1.CN=P | 53 |

---

CO[C@]1(C)N(C(C)=N)[C@@]1(C)O

| product | barrier (kcal/mol) |
|---|---|
| COC(C)(/N=C(\C)N)C(C)=O | 34 |

---

C1=N[C@H]2ON[C@@H]12.CC(O)(Cl)C=O

| product | barrier (kcal/mol) |
|---|---|
| C[C@@](O)(Cl)[C@@H](O)[C@@H]1N=C2ON[C@H]21 | 57 |

---

O=C=CC=O.SCC1(S)CC1

| product | barrier (kcal/mol) |
|---|---|
| O=CCC(=O)SCC1(S)CC1 | 48 |